Lowest calculated barriers found (gas phase, no zero-point energy; reactants and products apart; closed-shell steps only)

product, reaction energy, barrier (eV)

O=C1C=CCC(S)C1
O[C@]12C=CC[C@H](C1)S2	+0.66 ± 0.02	2.12 ± 0.03
O=C1C[C@H]2CC[C@@H]1S2	-0.36 ± 0.02	2.25 ± 0.09
OC1=CC(S)CC=C1	+0.45 ± 0.02	3.02 ± 0.02  ([1,3] hydrogen shift)
OC1=C=CCC(S)C1	+2.22 ± 0.02	3.23 ± 0.02  ([1,3] hydrogen shift)
CC(=O)/C=C\CC=S	+0.93 ± 0.02	3.56 ± 0.02
[OH+]=C1C=CCC([S-])C1	+1.99 ± 0.09	3.57 ± 0.03  ([1,5] hydrogen shift)
OC1=CC=CC(S)C1	+0.39 ± 0.02	3.79 ± 0.03  ([1,5] hydrogen shift)

CN(C)C1CC=CC(=O)C1
CN(C)C1CC=C=C(O)C1	+2.25 ± 0.03	3.15 ± 0.03  ([1,3] hydrogen shift)
C=CCC(C=C=O)N(C)C	+1.24 ± 0.03	3.83 ± 0.03

C=C(C)C(Cl)C=S
CC1=C(Cl)CSC1	-0.94 ± 0.02	2.05 ± 0.02
C=C1C[C@H](S)[C@@H]1Cl	+0.25 ± 0.02	2.06 ± 0.02
C=C1CSCC1Cl	-0.71 ± 0.02	2.40 ± 0.09
C=C(C)/C(Cl)=C\S	-0.08 ± 0.02	2.57 ± 0.02  ([1,3] hydrogen shift)
CC1CSC=C1Cl	-0.84 ± 0.02	2.64 ± 0.02
C=C=C.S/C=C/Cl	+1.71 ± 0.02	2.70 ± 0.02
C=C=C.S/C=C\Cl	+1.60 ± 0.02	2.81 ± 0.02

C=NC1=C(O)C1.OCOC(O)=S
C=NC1=C(O)C1.O=C(S)OCO	-0.21 ± 0.04	0.53 ± 0.04  (hydrogen shift, carried by another molecule)
OCO[C@]1(O)SCN=C2C[C@]21O	-0.99 ± 0.04	1.17 ± 0.04  ([4+2] cycloaddition)
C=NC1=C[C@]1(O)S[C@H](O)OCO	-0.16 ± 0.04	1.92 ± 0.04  (addition)

CC[C@H](F)[C@](C)(N)F
CCC(F)C(C)=N.F	+0.69 ± 0.02	1.98 ± 0.02  (loss of hydrogen fluoride)
CC(=N)F.CCCF	+0.85 ± 0.02	4.60 ± 0.02

C[Si@H]1N[C@H]1F.S=C(S)C1CC1
C[Si@H]1N[C@@H](F)S[C@@]1(S)C1CC1	-2.32 ± 0.03	1.59 ± 0.10
C[Si@@H](NCF)[C@@H]1C[C@@H]1C(=S)S	-2.17 ± 0.03	2.11 ± 0.04

C=CCP(C)O.CCN1OC1S
C=CCN(CC)P(C)O.O=CS	-2.32 ± 0.04	2.08 ± 0.04

C/C=C(/[SiH3])S
C/C=C\S[SiH3]	-0.49 ± 0.02	2.15 ± 0.02
C=CC([SiH3])=S.[H][H]	+1.59 ± 0.02	2.50 ± 0.02  (loss of hydrogen)
CCC(=[SiH2])S	+0.93 ± 0.02	2.96 ± 0.02  ([1,3] hydrogen shift)
C/C=C\[SiH2]S	-0.94 ± 0.02	3.00 ± 0.02
CC=C=[SiH2].S	+2.15 ± 0.02	3.70 ± 0.02  (loss of hydrogen sulfide)
CC1=C(S)[SiH2]1.[H][H]	+1.92 ± 0.02	4.01 ± 0.02  (loss of hydrogen)